Calculated relative energies of isomers, kcal/mol (electronic energies, gas phase; best shapes found; ±0.5 kcal/mol)

NCC1=CCC=C1  0.0
C=CCC#CCN  34.6
C1#CCNCCC1  43.6
CC1CC1=C=CN  46.0
C=CC=C=[C-]C[NH3+]  85.6